Easiest reactions found, calculated (gas phase, no zero-point energy; products apart; closed-shell steps only; ±0.4 kcal/mol)

C/C=C(\C)C(O)C(=O)OC
* C/C=C(\C)[C@@H]1O[C@@]1(O)OC, Ea = 53.7 kcal/mol   ΔE = 29.4 kcal/mol
* C/C=C(\C)C=O.CO.[C-]#[O+], Ea = 59.9 kcal/mol   ΔE = 26.1 kcal/mol
* COC(=O)C1(O)[C@@H](C)[C@@H]1C, Ea = 68.1 kcal/mol   ΔE = 4.5 kcal/mol
* CC[C@@]1(C)O[C@H]1C(=O)OC, Ea = 70.0 kcal/mol   ΔE = 9.2 kcal/mol
* C=C[C@@]1(C)[C@@H](O)[C@@]1(O)OC, Ea = 80.0 kcal/mol   ΔE = 39.2 kcal/mol
* CC#CC.CO/C(O)=C/O, Ea = 84.1 kcal/mol   ΔE = 61.4 kcal/mol
* C/C=C\C.COC(=O)C=O, Ea = 86.5 kcal/mol   ΔE = 22.9 kcal/mol
* C=C/C(C)=C\C(=O)OC.O, Ea = 90.0 kcal/mol   ΔE = 8.1 kcal/mol  (loss of water)
CO/C(C)=N\C(O)[SiH3]
* C.CC(=O)/N=C(/O)[SiH3], Ea = 60.6 kcal/mol   ΔE = -19.4 kcal/mol  (loss of methane)
CNOCCO
* C=N.OCCO, Ea = 77.6 kcal/mol   ΔE = -16.4 kcal/mol
* C=CONC.O, Ea = 77.9 kcal/mol   ΔE = 11.1 kcal/mol  (loss of water)